Calculated start, saddle point and product (gas phase, no zero-point energy; machine-learned potential, ±0.5 kcal/mol)

C/N=N/C(O)CON → CN/N=C(/O)CON ([1,3] hydrogen shift)

Start (Å)
C -1.0 1.8 2.4
N 0.1 1.4 1.4
N -0.4 1.1 0.3
C 0.6 0.7 -0.7
O 0.2 1.1 -2.0
C 0.9 -0.7 -0.6
O -0.2 -1.4 -1.0
N 0.0 -2.8 -1.1
H -0.9 1.1 3.2
H -2.0 1.7 1.9
H -0.8 2.8 2.7
H 1.5 1.3 -0.4
H -0.5 0.5 -2.2
H 1.8 -1.0 -1.2
H 1.2 -1.0 0.4
H -0.1 -3.1 -2.1
H -0.7 -3.2 -0.6

Saddle point (Å), 64 kcal/mol above the start
C -0.5 1.7 2.4
N 0.1 1.7 1.1
N -0.6 1.3 0.1
C 0.3 0.8 -0.8
O 0.1 1.0 -2.1
C 0.6 -0.7 -0.5
O -0.4 -1.4 -1.1
N -0.0 -2.8 -1.2
H -0.3 0.8 2.9
H -1.6 1.8 2.2
H -0.1 2.6 2.9
H 1.1 1.3 0.4
H -0.2 0.2 -2.5
H 1.6 -1.0 -0.9
H 0.6 -0.9 0.6
H -0.1 -3.1 -2.1
H -0.8 -3.3 -0.6

Product (Å), -3 kcal/mol from the start
C -0.2 2.5 1.9
N 0.0 1.3 1.2
N -1.1 1.0 0.4
C -0.9 0.0 -0.4
O -1.9 -0.3 -1.3
C 0.3 -0.8 -0.4
O 0.3 -1.6 -1.6
N 1.3 -2.6 -1.5
H -1.2 2.6 2.4
H -0.1 3.3 1.2
H 0.6 2.7 2.6
H -0.0 0.5 1.9
H -1.6 -1.0 -1.8
H 1.2 -0.2 -0.4
H 0.3 -1.5 0.5
H 1.9 -2.4 -2.3
H 0.8 -3.5 -1.7

Changing bonds at start, saddle and product (Å; atoms numbered as listed): C4–H12 1.09, 1.54, 2.57; N2–H12 2.36, 1.29, 1.02


CC(C)(C)CO/C=C\O → CC(C)(C)CO[C]CO ([1,2] hydrogen shift)

Start (Å)
C 3.2 -1.3 0.9
C 2.3 -1.0 -0.0
O 1.0 -0.5 0.3
C 0.3 -0.0 -0.8
O 2.9 -1.2 2.3
C -1.1 0.4 -0.3
C -1.8 1.0 -1.5
C -1.8 -0.8 0.2
C -1.0 1.5 0.8
H 4.2 -1.6 0.6
H 2.5 -1.0 -1.1
H 0.8 0.9 -1.2
H 0.2 -0.8 -1.6
H 3.7 -1.4 2.7
H -1.3 1.9 -1.9
H -1.9 0.2 -2.3
H -2.8 1.3 -1.2
H -1.3 -1.2 1.1
H -1.9 -1.6 -0.5
H -2.8 -0.5 0.6
H -0.4 1.1 1.6
H -0.4 2.4 0.4
H -2.0 1.8 1.1

Saddle point (Å), 59 kcal/mol above the start
C 3.1 -1.3 0.8
C 2.4 -0.6 -0.2
O 1.1 -0.4 0.2
C 0.3 0.1 -0.9
O 2.6 -1.6 2.1
C -1.1 0.5 -0.3
C -1.9 1.1 -1.5
C -1.8 -0.7 0.2
C -0.9 1.6 0.8
H 4.2 -1.4 0.7
H 2.7 -1.9 -0.3
H 0.8 1.0 -1.3
H 0.2 -0.7 -1.7
H 3.3 -2.1 2.6
H -1.4 2.0 -1.9
H -2.0 0.4 -2.3
H -2.9 1.4 -1.1
H -1.2 -1.2 1.1
H -1.9 -1.5 -0.5
H -2.8 -0.4 0.6
H -0.3 1.2 1.6
H -0.4 2.4 0.4
H -1.9 1.9 1.1

Product (Å), +41 kcal/mol from the start
C 3.0 -1.6 0.7
C 2.3 -0.9 -0.4
O 1.1 -0.5 -0.0
C 0.3 0.1 -1.0
O 2.3 -1.7 1.9
C -1.0 0.6 -0.3
C -1.9 1.2 -1.4
C -1.8 -0.7 0.2
C -0.8 1.5 0.8
H 3.9 -1.0 0.8
H 3.3 -2.5 0.3
H 0.8 1.0 -1.4
H 0.1 -0.5 -1.8
H 2.8 -2.2 2.5
H -1.4 2.1 -1.8
H -2.1 0.6 -2.2
H -2.8 1.6 -1.0
H -1.2 -1.2 1.0
H -2.0 -1.4 -0.6
H -2.7 -0.4 0.6
H -0.1 1.1 1.6
H -0.3 2.4 0.4
H -1.7 1.8 1.3

Changing bonds at start, saddle and product (Å; atoms numbered as listed): C2–H11 1.08, 1.34, 2.06; C1–H11 2.09, 1.33, 1.10